Loss of isocyanic acid, calculated barrier and reaction energy (gas phase, electronic energies; products apart; closed-shell steps only; from a machine-learned potential, ±0.03 eV)

(barrier, reaction energy; eV)
N#CC(N)(CC(N)=O)B(O)O | CC(N)(C#N)B(O)O.N=C=O | 3.92 | 0.83
C=C(OC)OC#N | C#COC.N=C=O | 1.93 | 0.69
C/N=N/CC(N)=O | C=NNC.N=C=O | 1.85 | 0.80
N#CC(N)CC(N)=O | CC(N)C#N.N=C=O | 3.86 | 0.69
N#CC(N)(CN)CC(N)=O | CC(N)(C#N)CN.N=C=O | 3.89 | 0.62
CS(=O)CC(N)(C#N)C(N)=O | CS(=O)CC(N)=C=N.N=C=O | 2.64 | 1.80
CCC(N)(C#N)CC(N)=O | CCC(C)(N)C#N.N=C=O | 3.84 | 0.69
O=Cc1ocnc1CBr | N=C=O.O=CC#CCBr | 5.04 | 1.70
CC(=O)CC(N)(C#N)CC(N)=O | CC(=O)CC(C)(N)C#N.N=C=O | 3.95 | 0.71
C[C@@H]1C[C@@]1(C)OC#N | C=C1CC1C.N=C=O | 1.80 | 0.24
C[C@@H]1C[C@@]1(C)OC#N | CC1=C(C)C1.N=C=O | 1.95 | 0.60
C/N=N\CC(N)=O | N=C=O.[CH2-]/[NH+]=N\C | 1.89 | 1.22